Easiest reactions found, calculated (gas phase, no zero-point energy; relative to separate molecules; ±0.03 eV)

From C=C/C=C/OC.N#CCC#N

| product | barrier (eV) | reaction energy (eV) |
|---|---|---|
| CO/C=C/C(C)N=C=CC#N | 1.51 | 0.04 |
| C/C=C\C(OC)C(C#N)C#N | 1.55 | -0.82 |
| COC=C=CCC(=N)CC#N | 1.90 | 0.18 |